Partners for CCCC(=O)Cl: lowest computed barriers found (gas phase, electronic energies; reactants and products apart; ±0.7 kcal/mol)

- methylborane → CBOC(Cl)CCC (barrier 5.1 kcal/mol, reaction energy -48.3 kcal/mol)
- boron trifluoride → CCCC(=O)F.FB(F)Cl (barrier 20.0 kcal/mol, reaction energy 12.1 kcal/mol)
- dimethylamine → CC/C=C(\O)Cl.CNC (barrier 24.5 kcal/mol, reaction energy 19.5 kcal/mol)
- methyl vinyl ether → CC/C=C(/Cl)OC(C)OC (barrier 36.7 kcal/mol, reaction energy 0.3 kcal/mol)
- 1-methoxybutadiene → C=CC(COC)O/C(Cl)=C\CC (barrier 50.2 kcal/mol, reaction energy 13.8 kcal/mol)